Partners for C=C=CS(C)(=O)=O: lowest computed barriers found (electronic energies, gas phase; relative to separate molecules; from a machine-learned potential, ±3 kJ/mol)

hydrogen cyanide: C#CC(C=N)S(C)(=O)=O, barrier 139 kJ/mol, ΔE -31 kJ/mol
phosphaethene: CPCC#CS(C)(=O)=O, barrier 69 kJ/mol, ΔE -109 kJ/mol
hydrogen bromide: C=C(Br)C=S(C)(=O)O, barrier 67 kJ/mol, ΔE 35 kJ/mol
hydrogen chloride: C=C(Cl)C=S(C)(=O)O, barrier 84 kJ/mol, ΔE 42 kJ/mol
formic acid: C=C1C=S(C)(=O)OC(O)O1, barrier 120 kJ/mol, ΔE 66 kJ/mol
formonitrile oxide: C=C1ON=CC1S(C)(=O)=O, barrier 48 kJ/mol, ΔE -259 kJ/mol